Isomers, calculated energies in kJ/mol (electronic energies, gas phase; best shapes found; ±3 kJ/mol)

CO/C(=C\O)C(=O)CBr  0
CO/C(C=O)=C(\O)CBr  4
COC(=C/O)/C(O)=C/Br  40
COC1=COC1(O)CBr  116